Computed reactions and their energies (gas phase, electronic energies; products apart; closed-shell steps only; from a machine-learned potential, ±0.5 kcal/mol)

CCCSCCl

| product | reaction energy (kcal/mol) | kind |
|---|---|---|
| C=CC.SCCl | +24 | loss of propene |
| CCC.S=CCl | +20 |  |
| C=S.CCCCl | +24 |  |

---

CC(CCP)PNN

| product | reaction energy (kcal/mol) | kind |
|---|---|---|
| CC(CCP)P=N.N | -9 | loss of ammonia |
| C.NN/P=C\CCP | +18 | loss of methane |
| C/C=P\NN.CCP | +20 |  |

---

C/N=N\CSCO

| product | reaction energy (kcal/mol) | kind |
|---|---|---|
| C=NNC.OC=S | +1 |  |
| C=NN=C.OCS | +10 |  |
| C/N=[N+](/CO)C[S-] | +14 | [1,3] shift of a group |
| C/N=N\CS.C=O | +21 | loss of formaldehyde |